Lowest calculated barriers found (gas phase, electronic energies; products apart; closed-shell steps only; from a machine-learned potential)

From CC(=O)/C=C(/[O-])CCC(C)=O
- CC(=O)C/C=C(\[O-])CC(C)=O: barrier 74 ± 1 kcal/mol   ΔE +13 ± 1 kcal/mol


From CC/C(NC)=C(\C)O
- C.CCC(=N)C(C)=O: barrier 67 ± 2 kcal/mol   ΔE -2 ± 1 kcal/mol
- C.CCC(=C=O)NC: barrier 96 ± 1 kcal/mol   ΔE +24 ± 1 kcal/mol